Calculated reactions (gas phase, no zero-point energy; relative to separate molecules; machine-learned potential)

reactant: C=C[CH:4]=[CH2:3].CS([CH2:1]C=O)=[O:2]
product: C=C[CH:4]([O:2][S+](C)/[CH:1]=C/[O-])[CH3:3]
bonds: broken C1–H5; formed O2–C4, H5–C3
barrier: 2.03 ± 0.03 eV
reaction energy: 0.02 ± 0.03 eV

reactant: C=C[CH:3]=[CH2:2].CS(=O)C[CH:1]=O
product: C=C[CH:3]([C:1](=O)CS(C)=O)[CH3:2]
bonds: broken C1–H4; formed C1–C3, H4–C2
barrier: 2.36 ± 0.03 eV
reaction energy: -1.23 ± 0.03 eV

reactant: C=C[CH:4]=[CH2:3].N#Cc1ccc([CH2:1]C=[O:2])cc1
product: C=C[CH:4]([O:2]/C=[CH:1]\c1ccc(C#N)cc1)[CH3:3]
bonds: broken C1–H5; formed O2–C4, H5–C3
barrier: 1.47 ± 0.05 eV
reaction energy: -0.45 ± 0.05 eV

reactant: C(C=[CH2:4])=[CH2:3].N#C[c:1]1ccc(CC=O)c[cH:2]1
product: N#C[C@:1]12C=CC(CC=O)=C[C@H:2]1[CH2:4]C=C[CH2:3]2
bonds: formed C1–C3, C2–C4
barrier: 1.55 ± 0.05 eV
reaction energy: -0.33 ± 0.05 eV

reactant: C(C=[CH2:3])=[CH2:2].N#Cc1ccc(C[CH:1]=O)cc1
product: N#Cc1ccc(C[C:1](=O)[CH2:2]/C=C\[CH3:3])cc1
bonds: broken C1–H4; formed C1–C2, H4–C3
barrier: 1.65 ± 0.05 eV
reaction energy: -1.22 ± 0.05 eV

reactant: C=C[CH:4]=[CH2:3].O=CCc1ccc(C#[N:1])[cH:2]c1
product: C=C[C@@H:4]1[C@@H:2]2C=C(CC=O)C=CC2=C=[N:1][CH2:3]1
bonds: formed N1–C3, C2–C4
barrier: 2.46 ± 0.05 eV
reaction energy: 1.98 ± 0.05 eV

reactant: C=[CH:4]C=[CH2:3].C[C:1](C(F)F)=[O:2]
product: C=[C:4]=C[CH2:3][C:1](C)(C(F)F)[OH:2]
bonds: broken C4–H5; formed C1–C3, O2–H5
barrier: 1.77 ± 0.03 eV
reaction energy: -0.15 ± 0.03 eV

reactant: C=C[CH:4]=[CH2:3].CC(=[O:1])[CH:2](F)F
product: C=C[CH:4]([O:1]C(C)=[C:2](F)F)[CH3:3]
bonds: broken C2–H5; formed O1–C4, H5–C3
barrier: 1.98 ± 0.03 eV
reaction energy: 0.14 ± 0.03 eV

reactant: C=C[CH:2]=[CH2:3].CC(=O)[CH:1](F)F
product: C=C[CH:2]([C:1](F)(F)C(C)=O)[CH3:3]
bonds: broken C1–H4; formed C1–C2, H4–C3
barrier: 2.19 ± 0.09 eV
reaction energy: -1.16 ± 0.03 eV

reactant: C=C[CH:4]=[CH2:3].CC(=[O:1])[CH:2](F)F
product: C=C[CH2:4][CH2:3][O:1]C(C)=[C:2](F)F
bonds: broken C2–H5; formed O1–C3, H5–C4
barrier: 2.22 ± 0.03 eV
reaction energy: 0.30 ± 0.03 eV

reactant: C=C[CH:2]=[CH2:3].O=C(C(F)F)[CH3:1]
product: C=C[CH:2]([CH2:1]C(=O)C(F)F)[CH3:3]
bonds: broken C1–H4; formed C1–C2, H4–C3
barrier: 2.27 ± 0.09 eV
reaction energy: -0.88 ± 0.03 eV

reactant: C(C=[CH2:3])=[CH2:2].CC(=O)[CH:1](F)F
product: CC(=O)[C:1](F)(F)[CH2:2]/C=C\[CH3:3]
bonds: broken C1–H4; formed C1–C2, H4–C3
barrier: 2.62 ± 0.03 eV
reaction energy: -1.21 ± 0.03 eV

reactant: C(C=[CH2:4])=[CH2:3].OB(O)C[CH:1]=[O:2]
product: OB(O)C[CH:1]1[O:2][CH2:4]C=C[CH2:3]1
bonds: formed C1–C3, O2–C4
barrier: 1.34 ± 0.03 eV
reaction energy: -1.03 ± 0.03 eV

reactant: C=[CH:4]C=[CH2:3].OB(O)C[CH:1]=[O:2]
product: C=[C:4]=C[CH2:3][CH:1](CB(O)O)[OH:2]
bonds: broken C4–H5; formed C1–C3, O2–H5
barrier: 1.91 ± 0.03 eV
reaction energy: 0.04 ± 0.03 eV

reactant: C=C[CH:4]=[CH2:3].OB(O)[CH2:1]C=[O:2]
product: C=C[CH2:4][CH2:3][O:2]/C=[CH:1]\B(O)O
bonds: broken C1–H5; formed O2–C3, H5–C4
barrier: 2.11 ± 0.03 eV
reaction energy: -0.22 ± 0.03 eV

reactant: C=C[CH:5]=[CH2:4].OB(C[CH:1]=[O:2])[OH:3]
product: C=C[C@@H:5]1[C@@H:1]([OH:2])CB(O)[O:3][CH2:4]1
bonds: broken O3–H6; formed C1–C5, O2–H6, O3–C4
barrier: 2.20 ± 0.03 eV
reaction energy: -0.70 ± 0.03 eV

reactant: C=C[CH:3]=C.OB(O)C[CH:1]=[O:2]
product: C=C[C:3](=C)[CH:1](CB(O)O)[OH:2]
bonds: broken C3–H4; formed C1–C3, O2–H4
barrier: 3.14 ± 0.03 eV
reaction energy: -0.52 ± 0.03 eV

reactant: C(C=[CH2:4])=[CH2:3].C[C:1](Cl)=[O:2]
product: C[C:1]1(Cl)[O:2][CH2:4]C=C[CH2:3]1
bonds: formed C1–C3, O2–C4
barrier: 1.35 ± 0.02 eV
reaction energy: -0.81 ± 0.03 eV

reactant: C(C=[CH2:4])=[CH2:3].C[C:1](=O)[Cl:2]
product: C[C:1](=O)[CH2:3]/C=C\[CH2:4][Cl:2]
bonds: broken C1–Cl2; formed C1–C3, Cl2–C4
barrier: 1.74 ± 0.02 eV
reaction energy: -0.62 ± 0.02 eV

reactant: C=C[CH:4]=[CH2:3].C[C:1](=O)[Cl:2]
product: C=C[CH:4]([C:1](C)=O)[CH2:3][Cl:2]
bonds: broken C1–Cl2; formed C1–C4, Cl2–C3
barrier: 1.76 ± 0.03 eV
reaction energy: -0.61 ± 0.02 eV

reactant: C=C[CH:4]=[CH2:3].ClC([CH3:1])=[O:2]
product: C=C[CH:4]([O:2]C(Cl)=[CH2:1])[CH3:3]
bonds: broken C1–H5; formed O2–C4, H5–C3
barrier: 1.81 ± 0.02 eV
reaction energy: 0.28 ± 0.02 eV

reactant: C=[CH:4]C=[CH2:3].C[C:1](Cl)=[O:2]
product: C=[C:4]=C[CH2:3][C:1](C)(Cl)[OH:2]
bonds: broken C4–H5; formed C1–C3, O2–H5
barrier: 1.98 ± 0.02 eV
reaction energy: 0.13 ± 0.02 eV

reactant: C(C=[CH2:3])=[CH2:2].O=C(Cl)[CH3:1]
product: O=C(Cl)[CH2:1][CH2:3]/C=C\[CH3:2]
bonds: broken C1–H4; formed C1–C3, H4–C2
barrier: 2.23 ± 0.02 eV
reaction energy: -0.91 ± 0.02 eV

reactant: C(C=[CH2:4])=[CH2:3].COC[C:1](C)=[O:2]
product: COC[C:1]1(C)[O:2][CH2:4]C=C[CH2:3]1
bonds: formed C1–C3, O2–C4
barrier: 1.37 ± 0.02 eV
reaction energy: -0.95 ± 0.02 eV

reactant: C=C[CH:4]=[CH2:3].CO[CH2:2]C(C)=[O:1]
product: C=C[CH:4]([O:1]/C(C)=[CH:2]/OC)[CH3:3]
bonds: broken C2–H5; formed O1–C4, H5–C3
barrier: 1.72 ± 0.02 eV
reaction energy: -0.06 ± 0.02 eV

reactant: C=[CH:4]C=[CH2:3].COC[C:1](C)=[O:2]
product: C=[C:4]=C[CH2:3][C:1](C)(COC)[OH:2]
bonds: broken C4–H5; formed C1–C3, O2–H5
barrier: 2.01 ± 0.02 eV
reaction energy: -0.05 ± 0.02 eV

reactant: C=[CH:4]C=[CH2:3].COC[C:1](C)=[O:2]
product: C=[C:4]=C[CH2:3][O:2][CH:1](C)COC
bonds: broken C4–H5; formed C1–H5, O2–C3
barrier: 2.51 ± 0.02 eV
reaction energy: 0.57 ± 0.02 eV

reactant: C=C[CH:3]=[CH2:4].CC(=O)[c:1]1cc[cH:2]s1
product: C=C[C@@H:3]1[C@:1]2(C(C)=O)C=C[C@@H:2](S2)[CH2:4]1
bonds: formed C1–C3, C2–C4
barrier: 1.27 ± 0.04 eV
reaction energy: 0.04 ± 0.04 eV

reactant: C(C=[CH2:4])=[CH2:3].CC(=O)[c:1]1scc[cH:2]1
product: CC(=O)[C@@:1]12SC=C[C@@H:2]1[CH2:3]C=C[CH2:4]2
bonds: formed C1–C4, C2–C3
barrier: 1.31 ± 0.04 eV
reaction energy: -0.76 ± 0.04 eV

reactant: C=C[CH:3]=C.CC(=O)[c:1]1cc[cH:2]s1
product: C=C[C:3](=C)[C:1]1(C(C)=O)C=C[CH2:2]S1
bonds: broken C3–H4; formed C1–C3, C2–H4
barrier: 2.88 ± 0.04 eV
reaction energy: 0.07 ± 0.04 eV

reactant: C=CC[C:1](C)=[O:2].CO/[CH:4]=C/C=[CH2:3]
product: C=CC[C@:1]1(C)[O:2][C@@H:4](OC)C=C[CH2:3]1
bonds: formed C1–C3, O2–C4
barrier: 1.01 ± 0.02 eV
reaction energy: -1.05 ± 0.02 eV